[R]CC(=O)O with chloride (substitution at carbon): calculated barriers against R (gas phase, electronic energies; relative to the pair in contact; products in contact; closed-shell steps only; lowest routes found; from a machine-learned potential)

R = 2-hydroxyethyl: O=C(O)CCCO.[Cl-] → O=[C-]O.OCCCCl

| R | barrier (eV) | reaction energy (eV) |
|---|---|---|
| phenyl | 2.95 ± 0.03 | +2.63 ± 0.03 |
| 4-methylphenyl | 2.96 ± 0.04 | +2.65 ± 0.04 |
| dimethylphosphino | 2.99 ± 0.02 | +2.86 ± 0.02 |
| fluoromethyl | 3.09 ± 0.02 | +2.65 ± 0.02 |
| amino | 3.17 ± 0.02 | +2.84 ± 0.02 |
| carboxymethyl | 3.31 ± 0.03 | +2.91 ± 0.03 |
| hydroxymethyl | 3.31 ± 0.02 | +2.75 ± 0.02 |
| 2-oxopropyl | 3.37 ± 0.03 | +2.89 ± 0.03 |
| 2-hydroxyethyl | 3.42 ± 0.02 | +2.77 ± 0.02 |
| propargyl | 3.56 ± 0.02 | +3.15 ± 0.03 |
| cyclobutyl | 3.63 ± 0.03 | +3.25 ± 0.03 |